Computed reactions and their energies (electronic energies, gas phase; products apart; closed-shell steps only; machine-learned potential)

CCOCC1=C(CC)N[CH2:1][S:2]1>>CCOC/C(=C(\CC)[NH+]=[CH2:1])[S-:2]
broken C1–S2
reaction energy 72 ± 3 kJ/mol

CC[C:4]1=C([CH2:3][O:2][CH2:1]C)SCN1>>CC[CH:4]1NCSC1=[CH2:3].C[CH:1]=[O:2]
broken C1–H5, O2–C3; formed C4–H5
reaction energy 18 ± 3 kJ/mol

CCOCC1=C(CC)[NH:1]C[S:2]1>>CCOCC1=C(CC)[N-:1]C[SH+:2]1
broken N1–H3; formed S2–H3
reaction energy 159 ± 3 kJ/mol

CCOC[C:1]1=[C:2](CC)[NH:3]CS1>>CCOC[C@@:1]12SC[N:3]1[C@@H:2]2CC
broken N3–H4; formed C1–N3, C2–H4
reaction energy 131 ± 3 kJ/mol

* * *

CS[C@@H:3]([C@@:2](O)(C=N)C(C)=[CH2:1])[CH3:4]>>CC([CH3:1])=[C:2](O)C=N.CS[CH:3]=[CH2:4]
broken C2–C3, C4–H5; formed C1–H5
reaction energy 54 ± 3 kJ/mol

* * *

N[N:1](CF)[CH2:2][OH:3]>>N[NH:1]CF.[CH2:2]=[O:3]
broken N1–C2, O3–H4; formed N1–H4
reaction energy 116 ± 2 kJ/mol

O[CH2:3][N:2](CF)[NH2:1]>>O/[CH:3]=[N:2]/CF.[NH3:1]
broken N1–N2, C3–H4; formed N1–H4
reaction energy -66 ± 2 kJ/mol

* * *

N#CC/[C:1](O)=[O+]\[CH2:2]c1ccc(C#N)cc1>>N#CC[CH:1](O)/[O+]=[CH:2]/c1ccc(C#N)cc1
broken C2–H3; formed C1–H3
reaction energy -2 ± 4 kJ/mol

* * *

CN/[C:2](=[CH:1]\C)[CH:3](N=[O:4])C(C)=O>>CN[C@H:2]1[C@@H:1](C)[O:4]N=[C:3]1C(C)=O
broken C3–H5; formed C1–O4, C2–H5
reaction energy -132 ± 3 kJ/mol

* * *

NC([SiH2][NH2:3])/[CH:2]=[CH:1]/N>>N[C@H]1[SiH2][NH:3][C@H:1](N)[CH2:2]1
broken N3–H4; formed C1–N3, C2–H4
reaction energy -33 ± 2 kJ/mol

N[SiH2][CH:2](/C=C/[NH2:1])[NH2:3]>>N[SiH2]/[CH:2]=C/C=[NH:1].[NH3:3]
broken N1–H4, C2–N3; formed N3–H4
reaction energy 30 ± 2 kJ/mol

N[SiH2]C(N)/[CH:2]=C/[NH2:1]>>N[SiH2]C(N)[CH2:2]C=[NH:1]
broken N1–H3; formed C2–H3
reaction energy 0 ± 2 kJ/mol

N[SiH2]C(/[CH:2]=[CH:1]/N)[NH2:3]>>N[SiH2][C@H]1[C@H:2]([CH2:1]N)[NH:3]1
broken N3–H4; formed C1–H4, C2–N3
reaction energy 47 ± 2 kJ/mol